Isomers, calculated energies in kJ/mol (electronic energies, gas phase; best shapes found; ±3 kJ/mol)

C=NC1(CCO)OC(C)=NS1  0
C=N[C@]12CCO[C@](C)(NS1)O2  7
C=NC1(CCO)OC(=C)NS1  94
C=N/C(CCO)=[S+]/N=C(/C)[O-]  96
C=N/C(=C/CO)O/C(C)=N\S  116